Calculated barriers (gas phase, no zero-point energy; relative to separate molecules; from a machine-learned potential)

Br[CH:2]=[S:1].S[N:5]1C(=[S:3])[NH:4]1 → S/[N:5]=C1\[S:3][CH:2](Br)[S:1][NH:4]1 (two become one): broken N4-N5; formed S1-N4, C2-S3; Ea = 1.0 ± 2.1 kcal/mol

COc1ccc([PH:1][CH2:2][Cl:3])cc1 → COc1ccc([PH:1](=[CH2:2])[Cl:3])cc1 ([1,2] shift of a group): broken C2-Cl3; formed P1-Cl3; Ea = 49.4 ± 0.8 kcal/mol

COc1ccc([PH:1]CCl)[cH:2]c1 → COC1=C[CH2:2]/C(=[P:1]/CCl)C=C1 (hydrogen shift): broken P1-H3; formed C2-H3; Ea = 70.5 ± 0.8 kcal/mol